Computed reactions, easiest found (electronic energies, gas phase; relative to separate molecules; closed-shell steps only; machine-learned potential)

{
  "reactant": "CC1=CCO1.O=C=C=CO",
  "reactions_kcal_mol": [
    {
      "product": "CC1(C(=C=O)C=O)CCO1",
      "barrier": 12.6,
      "reaction_energy": -47.5,
      "error": 0.4,
      "type": "addition"
    },
    {
      "product": "C[C@@H]1OC[C@H]1C(=C=O)C=O",
      "barrier": 32.2,
      "reaction_energy": -43.8,
      "error": 0.4,
      "type": "addition"
    },
    {
      "product": "C[C@@]1([C@H](O)C=C=O)C=CO1",
      "barrier": 35.8,
      "reaction_energy": -27.2,
      "error": 0.4,
      "type": "addition"
    }
  ]
}

{
  "reactant": "CSC=C=S.Cn1c(O)nc(=N)n1F",
  "reactions_kcal_mol": [
    {
      "product": "CS/C=C(/[S-])Nc1nc(O)n(C)[n+]1F",
      "barrier": 9.8,
      "reaction_energy": -0.2,
      "error": 1.0,
      "type": "addition"
    },
    {
      "product": "CSC(C=S)n1c(=O)n(C)n(F)c1=N",
      "barrier": 29.4,
      "reaction_energy": -38.6,
      "error": 1.0,
      "type": "addition"
    }
  ]
}

{
  "reactant": "C=N[SiH]1CC=C(C)O1",
  "reactions_kcal_mol": [
    {
      "product": "C=CC1(C)CN=[SiH]O1",
      "barrier": 56.5,
      "reaction_energy": 38.9,
      "error": 0.6,
      "type": "[3,3] sigmatropic shift"
    },
    {
      "product": "C=C1O[Si@@H]2C[C@H]1CN2",
      "barrier": 67.5,
      "reaction_energy": -5.0,
      "error": 0.6
    },
    {
      "product": "C=C=CC[SiH](O)N=C",
      "barrier": 80.3,
      "reaction_energy": 24.1,
      "error": 0.6
    }
  ]
}